Computed activation energies (gas phase, no zero-point energy; machine-learned potential, ±0.5 kcal/mol)

reactant: CC[NH:1][N:2](C)[OH:3]
product: CC/[N:1]=[N:2]/C.[OH2:3]
bonds: broken N1–H4, N2–O3; formed O3–H4
barrier: 31 kcal/mol

reactant: CC[NH:1][N:2](C)[OH:3]
product: CC[NH2:1].C[N:2]=[O:3]
bonds: broken N1–N2, O3–H4; formed N1–H4
barrier: 42 kcal/mol

reactant: C[CH2:1]N[N:2](C)[OH:3]
product: C[CH2:1]N[NH+:2](C)[O-:3]
bonds: broken C1–H4, O3–H5; formed C1–H5, N2–H4
barrier: 74 kcal/mol